Reactions found by calculation (gas phase, electronic energies; reactants and products apart; from a machine-learned potential)

reactant: CO/C(C(C)=[S:2])=C(\OC)[CH2:1]C
product: COC(/C(OC)=C(/C)[SH:2])=[CH:1]\C
bonds: broken C1–H3; formed S2–H3
barrier: 28.1 ± 0.8 kcal/mol
reaction energy: -0.2 ± 0.8 kcal/mol

reactant: CC/C(=C(/OC)C(C)=[S:3])[O:1][CH3:2]
product: CCC(/C(OC)=C(/C)[S:3][CH3:2])=[O:1]
bonds: broken O1–C2; formed C2–S3
barrier: 53.7 ± 2.2 kcal/mol
reaction energy: -17.5 ± 0.8 kcal/mol

reactant: CC/C(OC)=C(/OC)C([CH3:1])=[S:2]
product: CC/C(OC)=C(/OC)C(=[CH2:1])[SH:2]
bonds: broken C1–H3; formed S2–H3
barrier: 57.4 ± 0.8 kcal/mol
reaction energy: 6.0 ± 0.8 kcal/mol

* * *

reactant: NC1CNC2=C1[CH2:1][CH2:2]2
product: NC1CNC(=[CH2:2])C1=[CH2:1]
bonds: broken C1–C2
barrier: 33.0 ± 0.6 kcal/mol
reaction energy: -24.9 ± 0.6 kcal/mol

reactant: N[CH:1]1C2=C(CC2)N[CH2:2]1
product: N/[CH:1]=C1\CC[C-]1[NH+]=[CH2:2]
bonds: broken C1–C2
barrier: 35.5 ± 0.6 kcal/mol
reaction energy: 20.4 ± 0.6 kcal/mol

reactant: C1CC2=C1[CH:2]([NH2:1])C[NH:3]2
product: C1CC2=[N:3]C[CH:2]=C12.[NH3:1]
bonds: broken N1–C2, N3–H4; formed N1–H4
barrier: 47.1 ± 0.6 kcal/mol
reaction energy: 4.8 ± 0.6 kcal/mol

reactant: C1NC2=C(C[CH2:3]2)[CH:2]1[NH2:1]
product: C1NC2=[CH:3]CC2=[CH:2]1.[NH3:1]
bonds: broken N1–C2, C3–H4; formed N1–H4
barrier: 67.9 ± 0.6 kcal/mol
reaction energy: 16.2 ± 0.6 kcal/mol

reactant: NC1C[NH:1][C:2]2=[C:3]1CC2
product: N[C@@H]1C[N:1]2[C@@H:2]3CC[C@:3]123
bonds: broken N1–H4; formed N1–C3, C2–H4
barrier: 77.7 ± 2.1 kcal/mol
reaction energy: 19.3 ± 0.6 kcal/mol

* * *

reactant: C[C@H]1P[O:1][C@H]1O.F[C@:2]12S[Si@H:4]1[CH2:3]2
product: C[C@H]1P[O+:1]([SiH-:4]S[C:2](F)=[CH2:3])[C@H]1O
bonds: broken C2–Si4, C3–Si4; formed O1–Si4
barrier: 7.4 ± 0.8 kcal/mol
reaction energy: -15.7 ± 0.8 kcal/mol